Computed activation energies (gas phase, electronic energies; relative to separate molecules; machine-learned potential)

reaction, barrier (kJ/mol)
Br.C=C/C=C/c1ccc(N)cc1>>C=CC/C=C1/C=CC(N)=CC1Br  88 ± 4
Br.C=C/C=C/c1ccc(N)cc1>>C=C/C=C/C1=CCC(N)(Br)C=C1  102 ± 4
Br.C=C/C=C/c1ccc(N)cc1>>Nc1ccc(C/C=C\CBr)cc1  106 ± 4
Br.C=C/C=C/c1ccc(N)cc1>>C=CCC(Br)c1ccc(N)cc1  108 ± 4
Br.C=C/C=C/c1ccc(N)cc1>>C=C/C=C/[C@@H]1C=C[C@@](N)(Br)C=C1  114 ± 4
Br.C=C/C=C/c1ccc(N)cc1>>C=CC(Br)/C=C1/C=CC(N)=CC1  127 ± 4
Br.C=C/C=C/c1ccc(OC)cc1>>C=CC(Br)Cc1ccc(OC)cc1  148 ± 4
Br.C=C/C=C/c1ccc(OC)cc1>>C=C/C=C/C1=CC=C(OC)CC1Br  148 ± 4
Br.C=C/C=C/c1ccc(OC)cc1>>COc1ccc(C/C=C/CBr)cc1  154 ± 4
Br.C=C/C=C/c1ccc(OC)cc1>>C=C/C=C/C1(Br)C=CC(OC)=CC1  174 ± 4
Br.C=C/C=C\O>>Br.C/C=C/C=O  59 ± 2
Br.C=C/C=C\O>>C=CCC(O)Br  99 ± 2
Br.C=C/C=C\O>>OC/C=C\CBr  118 ± 2
Br.C=C/C=C\O>>OC/C=C/CBr  156 ± 2
Br.C=C/C=C\O>>O/C=C\CCBr  168 ± 2
Br.C=C/C=C/S(C)=O>>C=C/C=C/[S+](C)O.[Br-]  -17 ± 2
Br.C=C/C=C/S(C)=O>>CS(=O)C/C=C\CBr  106 ± 2
Br.C=C/C=C/S(C)=O>>CC(Br)/C=C/S(C)=O  138 ± 2
Br.C=C/C=C/S(C)=O>>C=CC(Br)CS(C)=O  147 ± 3
Br.C=C/C=C/S(C)=O>>C/C=C/C(Br)S(C)=O  159 ± 3
Br.C=C/C=C/S(C)=O>>CS(=O)C/C=C/CBr  165 ± 2
Br.C=C/C=C/S(C)=O>>C=C/C=C/SC.OBr  169 ± 2
Br.C=C/C=C/S(C)=O>>CS(=O)/C=C/CCBr  177 ± 2
Br.C=C/C=C/S(C)=O>>C=CCC(Br)S(C)=O  179 ± 3